Calculated reaction energies (gas phase, electronic energies; products apart; closed-shell steps only)

reactant: CC(C)COC(=O)CS(C)=O
product: CC(C)CO/C([O-])=C/[S+](C)O
reaction energy: 15.8 ± 0.8 kcal/mol

reactant: CC(C)COC(=O)CS(C)=O
product: [CH2-][S+](O)CC(=O)OCC(C)C
reaction energy: 29.0 ± 0.8 kcal/mol

reactant: CC(C)COC(=O)CS(C)=O
product: [CH2-][S+]1CC(O)(OCC(C)C)O1
reaction energy: 40.1 ± 0.8 kcal/mol

reactant: CC(C)COC(=O)CS(C)=O
product: CC(C)CO/C(O)=C/S(C)=O
reaction energy: 15.7 ± 0.8 kcal/mol

reactant: CC(C)COC(=O)CS(C)=O
product: CC(C)CO/C(O)=C\S(C)=O
reaction energy: 26.6 ± 0.8 kcal/mol

reactant: CC(C)COC(=O)CS(C)=O
product: CC(C)CO.CS(=O)C=C=O
reaction energy: 41.0 ± 0.8 kcal/mol

reactant: C[Si](C)(C)CC(=O)OCN
product: C=N.C[Si](C)(C)CC(=O)O
reaction energy: 19.5 ± 0.7 kcal/mol

reactant: C[Si](C)(C)CC(=O)OCN
product: C=O.C[Si](C)(C)CC(N)=O
reaction energy: 19.6 ± 0.7 kcal/mol

reactant: C[Si](C)(C)CC(=O)OCN
product: C[Si](C)(C)CC1(O)NCO1
reaction energy: 30.7 ± 0.7 kcal/mol

reactant: C[Si](C)(C)CC(=O)OCN
product: C=[Si](C)C.CC(=O)OCN
reaction energy: 55.2 ± 0.7 kcal/mol

reactant: C[Si](C)(C)CC(=O)OCN
product: CC[Si](C)(C)O[C]OCN
reaction energy: 36.3 ± 0.7 kcal/mol

reactant: COC(=O)C[SiH3]
product: C=C(OC)O[SiH3]
reaction energy: 4.0 ± 0.4 kcal/mol

reactant: COC(=O)C[SiH3]
product: CO/C(O)=C/[SiH3]
reaction energy: 21.2 ± 0.4 kcal/mol

reactant: COC(=O)C[SiH3]
product: CO.O=C=C[SiH3]
reaction energy: 32.8 ± 0.4 kcal/mol

reactant: COC(=O)C[SiH3]
product: CO.[O+]#CC[SiH2-]
reaction energy: 74.3 ± 0.4 kcal/mol

reactant: COC(=O)C[SiH3]
product: COC(=O)C=[SiH2].[H][H]
reaction energy: 51.6 ± 0.4 kcal/mol

reactant: CS(=O)CC(=O)OCCl
product: C[S+](O)/C=C(\[O-])OCCl
reaction energy: 15.5 ± 0.6 kcal/mol

reactant: CS(=O)CC(=O)OCCl
product: C=O.CS(=O)CC(=O)Cl
reaction energy: 24.1 ± 0.6 kcal/mol

reactant: CS(=O)CC(=O)OCCl
product: [CH2-][S+](O)CC(=O)OCCl
reaction energy: 27.9 ± 0.6 kcal/mol

reactant: CS(=O)CC(=O)OCCl
product: [CH2-][S+](C)OC(=O)OCCl
reaction energy: 16.9 ± 0.6 kcal/mol

reactant: CS(=O)CC(=O)OCCl
product: [CH2-][S+]1CC(O)(OCCl)O1
reaction energy: 34.9 ± 0.7 kcal/mol

reactant: CS(=O)CC(=O)OCCl
product: CS(=O)/C=C(\O)OCCl
reaction energy: 13.1 ± 0.6 kcal/mol

reactant: CSCOC(=O)CC(F)F
product: CSCOC(=O)/C=C/F.F
reaction energy: 20.2 ± 0.7 kcal/mol

reactant: CSCOC(=O)CC(F)F
product: CSCO/C(O)=C/C(F)F
reaction energy: 24.4 ± 0.7 kcal/mol

reactant: CSCOC(=O)CC(F)F
product: CSCO/C(O)=C\C(F)F
reaction energy: 26.3 ± 0.7 kcal/mol

reactant: CSCOC(=O)CC(F)F
product: O=C(CSCO)CC(F)F
reaction energy: 10.8 ± 0.7 kcal/mol

reactant: CSCOC(=O)CC(F)F
product: C=S.COC(=O)CC(F)F
reaction energy: 25.6 ± 0.7 kcal/mol

reactant: CSCOC(=O)CC(F)F
product: CSC=O.O[C]CC(F)F
reaction energy: 74.8 ± 0.7 kcal/mol

reactant: N#CCOC(=O)CC(=O)OO
product: N#CCOC1(O)CC(=O)OO1
reaction energy: 7.2 ± 0.8 kcal/mol

reactant: N#CCOC(=O)CC(=O)OO
product: N#CCOC(=O)CC1(O)OO1
reaction energy: 14.6 ± 0.8 kcal/mol

reactant: N#CCOC(=O)CC(=O)OO
product: N#CCO/C(O)=C/C(=O)OO
reaction energy: 9.2 ± 0.8 kcal/mol

reactant: N#CCOC(=O)CC(=O)OO
product: N#CCO.O=C=CC(=O)OO
reaction energy: 31.8 ± 0.8 kcal/mol

reactant: N#CCOC(=O)CC(=O)OO
product: C=C=NOC(=O)CC(=O)OO
reaction energy: 58.6 ± 0.8 kcal/mol

reactant: C[Si](C)(C)CC(=O)OCCCl
product: C=CCl.C[Si](C)(C)CC(=O)O
reaction energy: 16.1 ± 0.8 kcal/mol

reactant: C[Si](C)(C)CC(=O)OCCCl
product: C=COC(=O)C[Si](C)(C)C.Cl
reaction energy: 17.8 ± 0.8 kcal/mol

reactant: C[Si](C)(C)CC(=O)OCCCl
product: C[Si](C)(C)/C=C(\O)OCCCl
reaction energy: 24.2 ± 0.8 kcal/mol

reactant: C[Si](C)(C)CC(=O)OCCCl
product: C[Si](C)(C)C=C=O.OCCCl
reaction energy: 32.2 ± 0.8 kcal/mol

reactant: C[Si](C)(C)CC(=O)OCCCl
product: CC(Cl)OC(=O)C[Si](C)(C)C
reaction energy: -4.0 ± 0.8 kcal/mol

reactant: C[Si](C)(C)CC(=O)OCCCl
product: C.C=[Si](C)CC(=O)OCCCl
reaction energy: 54.0 ± 0.8 kcal/mol

reactant: C[Si](C)(C)COC(=O)Cc1ccco1
product: C=C=CC(=O)CC(=O)OC[Si](C)(C)C
reaction energy: 25.7 ± 1.0 kcal/mol

reactant: C[Si](C)(C)COC(=O)Cc1ccco1
product: C[Si](C)(C)COC(=O)CC=C=CC=O
reaction energy: 30.1 ± 1.0 kcal/mol